Calculated reactions, lowest barriers found (gas phase, no zero-point energy; relative to separate molecules; products in contact)

From C[C@@H](CBr)[C@]1(N)CN1

| product | barrier (kJ/mol) | reaction energy (kJ/mol) | kind |
|---|---|---|---|
| CC(CBr)C(=N)CN | 193 ± 2 | -57 ± 2 |  |
| C/N=C(\N)C(C)CBr | 278 ± 2 | -86 ± 2 |  |

* * *

From C[C@@H]1C[C@@]1(C#N)C(=O)Cl

| product | barrier (kJ/mol) | reaction energy (kJ/mol) | kind |
|---|---|---|---|
| C=CCC(=C=N)C(=O)Cl | 196 ± 3 | 72 ± 3 |  |

* * *

From C=C1SPS1.ClCCSOBr

| product | barrier (kJ/mol) | reaction energy (kJ/mol) | kind |
|---|---|---|---|
| C=C1SP[S+]1Br.[O-]SCCCl | 7 ± 9 | -37 ± 9 | halogen transfer |

* * *

From C=C/C=N\C(C)/C(=C/C)CN

| product | barrier (kJ/mol) | reaction energy (kJ/mol) | kind |
|---|---|---|---|
| CC1=C(CN)C(C)CCC=N1 | 205 ± 3 | -90 ± 3 |  |